Lowest calculated barriers found (electronic energies, gas phase; relative to separate molecules; products apart, ions in contact; closed-shell steps only; from a machine-learned potential)

{"reactant": "O=C1OC(=S)OCS1", "reactions_kj_mol": [{"product": "C=O.O=C=S.O=C=S", "barrier": 128, "reaction_energy": -72, "error": 2}, {"product": "C=S.O=C=O.O=C=S", "barrier": 129, "reaction_energy": -97, "error": 2}]}

---

{"reactant": "C=C1N(N)PC1(O)C=O", "reactions_kj_mol": [{"product": "C=C(/C(O)=C\\[O-])[N+](N)=P", "barrier": 144, "reaction_energy": 115, "error": 9, "type": "ring opening"}, {"product": "CC1=[N+]([NH-])PC1(O)C=O", "barrier": 209, "reaction_energy": 42, "error": 3, "type": "[1,4] hydrogen shift"}, {"product": "C=C1N2N[C@@H](O)[C@@]1(O)P2", "barrier": 213, "reaction_energy": 42, "error": 3}]}

---

{"reactant": "C=C1N2NC12C.CCOC(C)=N", "reactions_kj_mol": [{"product": "C=C(N[C@@]1(C)N2N[C@]21C)OCC", "barrier": 159, "reaction_energy": -90, "error": 4, "type": "addition"}]}

---

{"reactant": "C=N[C@@]1(ON)C[C@@]1(Cl)CC", "reactions_kj_mol": [{"product": "C/C=C(/Cl)C/C(=N\\C)ON", "barrier": 142, "reaction_energy": -68, "error": 3}, {"product": "C=NC1(ON)C=C1CC.Cl", "barrier": 286, "reaction_energy": 157, "error": 3, "type": "loss of hydrogen chloride"}, {"product": "C=NC1=CC1(Cl)CC.NO", "barrier": 351, "reaction_energy": 165, "error": 3}]}

---

{"reactant": "CN1CC(Cl)=CC1Cl", "reactions_kj_mol": [{"product": "Cl.Cn1ccc(Cl)c1", "barrier": 60, "reaction_energy": -14, "error": 2, "type": "loss of hydrogen chloride"}, {"product": "CN1C[C@@]2(Cl)[C@@H](Cl)[C@@H]12", "barrier": 212, "reaction_energy": 163, "error": 2}, {"product": "C[N+]1=CC(Cl)C=C1.[Cl-]", "barrier": 231, "reaction_energy": 126, "error": 2, "type": "loss of chloride"}, {"product": "C=C(Cl)C(Cl)/C=N/C", "barrier": 239, "reaction_energy": 54, "error": 3}]}

---

{"reactant": "C1=C2NSOC12.Nc1cc(=O)so1", "reactions_kj_mol": [{"product": "NC(=O)/C=C1/O[C@@H]2[C@H]3OSN[C@]32S1", "barrier": 10, "reaction_energy": -283, "error": 4}]}

---

{"reactant": "C=COC(=O)CC#CC", "reactions_kj_mol": [{"product": "CC#CC=C=O.CC=O", "barrier": 268, "reaction_energy": 101, "error": 2, "type": "loss of acetaldehyde"}, {"product": "C=COc1ccc(C)o1", "barrier": 296, "reaction_energy": -48, "error": 2}, {"product": "C=CO/C(O)=C\\C#CC", "barrier": 300, "reaction_energy": 93, "error": 2, "type": "[1,3] hydrogen shift"}, {"product": "C=COC1C=C=C(C)O1", "barrier": 360, "reaction_energy": 228, "error": 2}]}

---

{"reactant": "N/N=C/CCl", "reactions_kj_mol": [{"product": "C=CN=N.Cl", "barrier": 197, "reaction_energy": 86, "error": 2, "type": "loss of hydrogen chloride"}, {"product": "C=CN(N)Cl", "barrier": 221, "reaction_energy": 129, "error": 8, "type": "[1,3] shift of a group"}, {"product": "N.N#CCCl", "barrier": 255, "reaction_energy": -61, "error": 2, "type": "loss of ammonia"}, {"product": "NN/C=C/Cl", "barrier": 274, "reaction_energy": 47, "error": 2, "type": "[1,3] hydrogen shift"}]}